Isomers by computed energy, kcal/mol (gas phase, no zero-point energy; best shapes found; ±0.5 kcal/mol)

isomer,energy
CC(NO)C(=O)[SiH3],0
C/C(NO)=C(/O)[SiH3],3
C[C@@H]1NO[C@@]1(O)[SiH3],12
C[C@@H]1N(O)[C@]1(O)[SiH3],14
CC(NO)C(O)=[SiH2],24